Computed reactions, easiest found (gas phase, electronic energies; relative to separate molecules; from a machine-learned potential, ±4 kJ/mol)

**C=C1BC(O)=C1.CC1=CN(N)C1**
  CC12CC3=CC(=[OH+])[BH-]3C1N(N)C2   barrier 62 kJ/mol   reaction energy -110 kJ/mol  ([3+2] cycloaddition)